Calculated reactions, lowest barriers found (gas phase, electronic energies; relative to separate molecules; products apart, ions in contact; closed-shell steps only)

Start: C[C@@H]1C[C@@H](P)N(C=O)N1
* C[C@@H]1C[C@H]2P[C@H](O)N2N1, barrier 250 ± 3 kJ/mol, reaction energy 92 ± 3 kJ/mol
* CC(=N)CC(P)/N=C\O, barrier 298 ± 3 kJ/mol, reaction energy -30 ± 3 kJ/mol
* C[C@@H]1C[C@H]2POCN2N1, barrier 335 ± 3 kJ/mol, reaction energy -19 ± 3 kJ/mol
* CC(C/C=N/C=O)NP, barrier 359 ± 9 kJ/mol, reaction energy -18 ± 3 kJ/mol

Start: CC(=S)C#C/N=N\C1=C2CC21
* CC(=S)C1=C2CC=C2N=N[C]1, barrier 55 ± 4 kJ/mol, reaction energy -193 ± 9 kJ/mol
* C=C1C=C1/N=N\C#CC(C)=S, barrier 156 ± 3 kJ/mol, reaction energy -87 ± 3 kJ/mol

Start: N=C1CCN(Cl)C1=N
* N=C(Cl)N1CCC1=N, barrier 309 ± 2 kJ/mol, reaction energy -55 ± 2 kJ/mol
* N#CC(=N)CCNCl, barrier 389 ± 3 kJ/mol, reaction energy 42 ± 2 kJ/mol
* N=C=C(N)C/C=N/Cl, barrier 410 ± 2 kJ/mol, reaction energy 131 ± 2 kJ/mol
* CCN(Cl)C(=N)C#N, barrier 429 ± 3 kJ/mol, reaction energy 37 ± 2 kJ/mol

Start: CP(Br)C=C=O.O=CCN1CO1
* CP(Br)/C=C(\O)O/C=C/N1CO1, barrier 140 ± 4 kJ/mol, reaction energy -15 ± 4 kJ/mol

Start: CC1(C)CBNC1Br
* CC1(C)C=[NH+]BC1.[Br-], barrier 123 ± 2 kJ/mol, reaction energy 110 ± 2 kJ/mol
* CC1(C)C[BH2-][NH+]=C1Br, barrier 278 ± 2 kJ/mol, reaction energy 127 ± 2 kJ/mol
* B=NC(Br)C(C)(C)C, barrier 394 ± 2 kJ/mol, reaction energy 105 ± 2 kJ/mol
* CC(C)(CBr)CB=N, barrier 416 ± 9 kJ/mol, reaction energy 53 ± 2 kJ/mol

Start: C/C(Cl)=C/NO.N=C(N)C(O)F
* C[C@@H](Cl)[C@@H](F)NO.N=C(N)C=O, barrier 149 ± 4 kJ/mol, reaction energy -17 ± 4 kJ/mol